Substituent effects on [R]CC#N with 2-methoxybutadiene (addition), calculated (gas phase, no zero-point energy; relative to separate molecules; lowest routes found; machine-learned potential, ±3 kJ/mol)

R = mercapto: C=CC(=C)OC.N#CCS → C=C(CCN=C=CS)OC

barrier, kJ/mol
C=CC(=C)OC.N#CCc1ccc(F)cc1 → C=C(CCN=C=Cc1ccc(F)cc1)OC: 183
C=CC(=C)OC.N#CCS → C=C(CCN=C=CS)OC: 186
C=CC(=C)OC.CS(=O)CC#N → C=C(CCN=C=CS(C)=O)OC: 187
C=CC(=C)OC.CCCC#N → C=C(CCN=C=CCC)OC: 198
C=CC(=C)OC.N#CCOC(F)(F)F → C=C(CCN=C=COC(F)(F)F)OC: 201
C=CC(=C)OC.CC#N → C=C=NCCC(=C)OC: 206